Isomers by computed energy, kJ/mol (gas phase, no zero-point energy; best shapes found)

isomer,energy
COCC1(CC=O)C=N1,0
COCC1=CCON=C1,7 ± 3
COC[C@@]12C=NO[C@@H]1C2,31 ± 3
COCC1=CNOC=C1,49 ± 3
C=C/C(=C\N=O)COC,88 ± 3
COC[C@@]12[C]NO[C@@H]1C2,167 ± 3

---

isomer,energy
CC1(C)CC=C/C1=N\O,0
CC1(C)CC=C/C1=N/O,3 ± 9
CC12CCCC1=NOC2,5 ± 9
CC1(C)CCC=C1N=O,79 ± 9
CC1(C)CCC2ON=C21,131 ± 9